Addition: 15 computed examples (gas phase, no zero-point energy; relative to separate molecules; closed-shell steps only; ±4 kJ/mol)

barrier, reaction energy in kJ/mol
C=C1C[C@H]2C[C@@H]12.NPCSC=O>>C[C@]1(C(=O)SCPN)C[C@H]2C[C@H]21  264  -138
C=NCC1CN1.CC(F)C#N>>C[C@H](F)/C=N/C/N=C/[C@H]1CN1  157  -43
CNC#CCO.[C-]#[N+]C(=O)C=N>>[C-]#[N+]C(O)(C=N)C(=C=NC)CO  71  -132
C=C(S)CC.S=C=NCCCl>>CCC(=S)C/C(S)=N/CCCl  90  -52
C=C(N)C#CN.Oc1n[nH]s[nH]o1>>NC#CC(N)Cn1nc(O)o[nH]s1  286  -53
FC#CC(F)Cl.O/C=N/CPS>>O=CN(CPS)/C(F)=C/C(F)Cl  41  -275
ClCC1=NC1.N#CNOCO>>N#CN(OCO)C1(CCl)CN1  169  -116
C=NC(C)=C=N.OC/N=C\S>>C/N=C(/C)C(=N)OC/N=C\S  163  -160
C=C(S)C1CC1.OC1(S)CC=N1>>O[C@]1(SC[C@@H](S)C2CC2)CC=N1  216  -98
BN(C)C(C)O.ClC1=NCC=N1>>BN(C)[C@H](O)C[C@@H]1CNC(Cl)=N1  275  -91
C/C(F)=C/CF.NC1C=C1CO>>C[C@H](F)[C@@H](CF)OCC1=C[C@H]1N  257  -63
CC(S)C=N.NC(=O)C1C=N1>>C[C@H](C=N)S[C@@](N)(O)[C@H]1C=N1  139  20
C=CC(S)(S)Br.PC1C=CC1>>C=C[C@](S)(Br)S[C@H]1CC[C@@H]1P  191  -130
CC#CC=O.[CH2-][S+](C)C>>CC#CC([O-])C[S+](C)C  7  -51
C=C1N=C(C)C1=O.OC#CCCS>>CC1=NC(C)(C(=C=O)CCS)C1=O  69  -241